Calculated reactions, lowest barriers found (electronic energies, gas phase; relative to separate molecules)

Reactions of C=C(CN)NP.O=C1C(=O)N2ON1O2
1. C=C(CNC1(O)C(=O)N2ON1O2)NP; Ea = 72 ± 4 kJ/mol, energy change -72 ± 4 kJ/mol
Reactions of FCOC1CCNCS1
1. C=NCCC(S)OCF; Ea = 190 ± 3 kJ/mol, energy change 73 ± 3 kJ/mol
2. FCO/C=C\CNCS; Ea = 306 ± 3 kJ/mol, energy change 93 ± 3 kJ/mol
3. FCOCCCNC=S; Ea = 323 ± 3 kJ/mol, energy change 0 ± 3 kJ/mol
4. FC/[O+]=C/CCNC[S-]; Ea = 346 ± 9 kJ/mol, energy change 319 ± 9 kJ/mol
5. C=NCSC(C)OCF; Ea = 449 ± 3 kJ/mol, energy change 78 ± 3 kJ/mol